Computed reactions and barriers (gas phase, electronic energies; products apart)

CO/[CH:1]=N/[S:2][O:3]/C=[N:4]\S>>CO[CH:1](N=[S:2])[N:4](S)C=[O:3]
broken S2–O3; formed C1–N4
energy change 3.3 ± 2.1 kcal/mol, activation energy 35.6 ± 0.7 kcal/mol

CO/C=N/[S:1][O:2]/C=N\[SH:3]>>C(N=[S:3])=[O:2].CO/C=N/[SH:1]
broken S1–O2, S3–H4; formed S1–H4
energy change 25.0 ± 2.1 kcal/mol, activation energy 41.3 ± 2.1 kcal/mol

S/N=C\OS/[N:3]=C/[O:2][CH3:1]>>S/N=C\OS[N:3](C=[O:2])[CH3:1]
broken C1–O2; formed C1–N3
energy change -20.4 ± 0.6 kcal/mol, activation energy 49.3 ± 0.6 kcal/mol

CO/[CH:1]=N/[S:2][O:3]/[CH:4]=N\S>>CO[CH2:1]N=[S:2].SN=[C:4]=[O:3]
broken S2–O3, C4–H5; formed C1–H5
energy change 18.8 ± 2.1 kcal/mol, activation energy 56.3 ± 0.6 kcal/mol